[R]CC(O)=[OH+] (loss of water): computed barriers for 27 substituents R (gas phase, no zero-point energy; products in contact; closed-shell steps only; lowest routes found; machine-learned potential)

R = ethyl: CCCC(O)=[OH+] → CCCC#[O+].O

barrier, reaction energy (kJ/mol)
amino: 212 ± 1, +43 ± 1
silyl: 211 ± 1, +47 ± 1
cyclopropyl: 220 ± 1, +67 ± 1
isopropenyl: 221 ± 1, +67 ± 1
methyl: 210 ± 1, +48 ± 1
vinyl: 221 ± 1, +68 ± 1
4-pyridyl: 219 ± 3, +70 ± 3
tert-butyl: 209 ± 1, +44 ± 1
benzyl: 249 ± 2, +83 ± 2
fluoromethyl: 250 ± 2, +94 ± 2
2-thienyl: 216 ± 3, +73 ± 3
H: 213 ± 1, +54 ± 1
2-hydroxyethyl: 278 ± 1, +91 ± 1
4-methylphenyl: 219 ± 2, +70 ± 2
difluoromethyl: 241 ± 2, +86 ± 2
allyl: 246 ± 1, +81 ± 1
4-fluorophenyl: 219 ± 3, +69 ± 3
ethyl: 211 ± 1, +46 ± 1
mercapto: 222 ± 1, +78 ± 2
bromo: 220 ± 1, +81 ± 2
dihydroxyboryl: 212 ± 2, +68 ± 2
2-oxopropyl: 213 ± 1, +46 ± 1
isopropyl: 210 ± 1, +46 ± 1
4-aminophenyl: 219 ± 3, +69 ± 3
hydroxymethyl: 277 ± 1, +113 ± 1
4-(trifluoromethyl)phenyl: 219 ± 4, +67 ± 4
chloromethyl: 239 ± 2, +77 ± 2